Lowest calculated barriers found (electronic energies, gas phase; products apart; closed-shell steps only)

CC[C@H](OC)[C@H](O)OC
- CCC(C=O)OC.CO: activation energy 46.9 ± 0.4 kcal/mol, energy change 15.9 ± 0.4 kcal/mol  (loss of methanol)
- CCCOC.COC=O: activation energy 86.4 ± 0.4 kcal/mol, energy change 2.6 ± 0.4 kcal/mol
- C.CCC(OC)C(=O)O: activation energy 106.5 ± 0.4 kcal/mol, energy change -16.1 ± 0.4 kcal/mol  (loss of methane)

CCC1=C(C)CCC(CBr)C1
- Br.C=C1CCC(C)=C(CC)C1: activation energy 57.1 ± 0.8 kcal/mol, energy change 20.6 ± 0.8 kcal/mol  (loss of hydrogen bromide)
- C=C(CBr)CC(CC)C(=C)C: activation energy 91.4 ± 0.8 kcal/mol, energy change 24.0 ± 0.8 kcal/mol